Calculated relative energies of isomers, kcal/mol (gas phase, electronic energies; best shapes found)

CC1=CCC=C1  0.0
CC1=CC=CC1  0.2 ± 0.2
CC#C/C=C\C  28.0 ± 0.2
C=CCC#CC  33.3 ± 0.2
C=C=C1CC1C  49.6 ± 0.2

---

C=C1N[C@@H]2[C@H]1OC[C@H]2C  0.0
C#C[C@@H]1OC[C@@H](C)[C@@H]1N  11.7 ± 0.6
C#CN[C@@H]1COC[C@H]1C  20.3 ± 0.6
C=C1N=CC1OCCC  22.6 ± 0.6
C=C=N[C@@H]1[CH-][OH+]C[C@H]1C  80.0 ± 0.6

---

O=C1CNCCS1  0.0
C=CNCC(=O)S  12.1 ± 0.5
C=NCC(=O)SC  13.2 ± 0.5
OC1=CNCCS1  13.5 ± 0.5
C=CNCC(O)=S  14.3 ± 0.5
OC12CN1CCS2  26.1 ± 0.5
O=CCNCC=S  29.5 ± 0.5
O=C=CNCCS  32.0 ± 0.5

---

CC(C)C#CCCF  0.0
CCCC#CCCF  0.9 ± 0.6
CC(C)C(F)=C1CC1  4.6 ± 0.6
CC1C/C1=C/CCF  7.2 ± 0.6

---

BO/C(C)=C(C)\C(O)=C\C  0.0
CC1=C(C)C(=O)C(C)[BH2-][OH+]1  8.9 ± 0.7
C[C@H]1[OH+][BH2-][C@@H]2C[C@@]1(C)C2=O  14.6 ± 0.7
C=C1[OH+][BH2-]C(C)C(O)=C1C  17.6 ± 0.7

---

CC(=O)CC#CF  0.0
O=CCCC#CF  5.2 ± 0.5
C=C=C(F)OC=C  9.2 ± 0.5
OC/C=C/C#CF  15.6 ± 0.5
FC1=C2CC2CO1  15.8 ± 0.5
FC#CCC1CO1  27.9 ± 0.5

---

CC(C)CC#CC(F)F  0.0
CC(C)CC(F)=C=CF  8.2 ± 0.6
CC(C)CC1=C(F)C1F  21.1 ± 0.6

---

CC1CCN1C[SiH2]O  0.0
C=CC(CO)NC[SiH3]  39.1 ± 0.6
OCC1CCN1C[SiH3]  41.5 ± 0.6

---

NOC1(CNO)COCC1=O  0.0
NOC1(CNO)COC=C1O  5.1 ± 0.8
NO[C@]12COC[C@@]1(O)N(O)C2  5.3 ± 0.8

---

CC(=O)N=C=CCCCl  0.0
CC(=O)NC#CCCCl  4.8 ± 0.6
Cc1[nH+][c-]c(CCCl)o1  20.3 ± 0.6